Addition, calculated (gas phase, electronic energies; relative to separate molecules; closed-shell steps only; ±3 kJ/mol)

barrier, reaction energy in kJ/mol
CN.Clc1ccccn1>>NCC1(Cl)C=CCC=N1  260  20
C#CC(C)CS.C1=C(C2=NC2)N1>>CC(=C=CC1(C2=CN2)CN1)CS  102  -148
OCc1ccccn1.[SiH4]>>OCC1=NC([SiH3])C=CC1  183  3
CC(=O)O.NC(=O)c1ccccn1>>CC(O)(O)OC(=N)c1ccccn1  95  52
BC.C[Si](C)(C)c1ccccn1>>CBC1C=CNC([Si](C)(C)C)=C1  225  -23
C=P.c1ccc(C2CC2)nc1>>C=PC1(C2CC2)CC=CC=N1  228  38
Br.Fc1ccccn1>>FC1(Br)C=CC=CN1  61  28
C1=CCC=C1.Nc1ccccn1>>N=C1N=CC=CC1C1CC=CC1  178  39
NC(=O)c1ccccn1.[N-]=[N+]=N>>[N-]=[N+]=NC1(C(N)=O)CC=CC=N1  188  70
Cl.Sc1ccccn1>>S[C@@H]1C=C[C@@H](Cl)C=N1  224  83
Oc1ccccn1.[SiH4]>>OC1=CCC=CN1[SiH3]  234  -21
C=Cc1ccccn1.C=[N+](C)[O-]>>C=Cc1ncccc1CN(C)O  170  -88
C=C(F)NO.NC(F)=C=C=O>>NC(F)(C=C=O)C/C(F)=N\O  111  -166
Clc1ccccn1.O=CO>>O=C(O)C1C=CCC(Cl)=N1  239  15
CC(=O)Oc1ccccn1.[SiH4]>>CC(=O)O[C@@H]1C=C[C@@H]([SiH3])C=N1  178  8